Lowest calculated barriers found (electronic energies, gas phase; products apart; closed-shell steps only; ±0.018 eV)

Reactant: CCO[C@@H](C=O)[C@H](C)CC
Product: CC=O.CCC(C)/C=C/O
Barrier: 2.49 eV
Reaction energy: 0.50 eV